FCCc1ccccc1 with 8 partners: lowest calculated barriers found (gas phase, no zero-point energy; relative to separate molecules; from a machine-learned potential, ±0.9 kcal/mol)

| partner | products | barrier (kcal/mol) | reaction energy (kcal/mol) |
|---|---|---|---|
| hydrogen bromide | FCCC1(Br)C=CC=CC1 | 38.1 | 13.4 |
| diazomethane | FCCC1=CC=C[C@@H]2CN=N[C@H]12 | 26.3 | -4.4 |
| ozone | FCC[C@@]12C=CC=C[C@@H]1OOO2 | 11.7 | -23.5 |
| 2-methoxybutadiene | COC1=CC[C@@H]2C=CC=C(CCF)[C@@H]2C1 | 42.5 | -8.7 |
| methyl vinyl ether | CO[C@@H]1C[C@]2(CCF)C=C[C@H]1C=C2 | 39.7 | 5.5 |
| phosphaethene | FCCC1=C[C@@H]2C=C[C@H]1CP2 | 18.7 | -7.6 |
| nitrone | CN1C[C@@H]2C=CC=C(CCF)[C@@H]2O1 | 25.0 | 2.1 |
| dimethylborane | CB(C)[C@@H]1C=CC=C[C@H]1CCF | 24.1 | 3.0 |